Loss of formaldehyde, calculated reaction energy (electronic energies, gas phase; products apart; closed-shell steps only; from a machine-learned potential)

reaction energy in kcal/mol
C=CC(CO)S/C=C/C#CC>>C=O.CC#C/C=C/S/C=C/C  +18.2 ± 0.8
CC(=O)/C(CO)=N\SN>>C=O.CC(O)=C=NSN  +47.9 ± 0.6
OCC(O)C=C=CF>>C=O.O/C=C/C=C\F  -1.0 ± 0.6
CCC1(OC)C=NO1>>C=O.CCC1=CNO1  +28.8 ± 0.6
COC(C)(C)C[Si](C)(C)CO>>C=O.CC(C)C[Si](C)(C)CO  +12.8 ± 0.8
C=C(CC=O)COC>>C=C(C)CC=O.C=O  +7.9 ± 0.3
CC1(C(=O)CO)CCCC1>>C=O.CC1(C=O)CCCC1  +25.4 ± 0.4
C/C(S)=C(/CCO)C(C)O>>C/C(S)=C(/C)C(C)O.C=O  +19.7 ± 0.7
CC#CC(=S)COC>>C=O.CC(C)=C=C=S  +6.2 ± 0.6
COC1(C)N=CN=CN1>>C=O.CC1=NCN=CN1  +17.1 ± 0.6
CCC(O)(CO)C1=CN1>>C=O.CC/C(O)=C1\CN1  -9.5 ± 0.6
CNOCC(C)(C=O)CF>>C=O.CNOC/C(C)=C/F  +30.9 ± 0.7
C=CSC(C=C)OC>>C=CS/C=C/C.C=O  +8.4 ± 0.6
C/C=C/N(N)C(C)CO>>C/C=C/N(N)CC.C=O  +22.5 ± 0.6
C=C(O)C(=C)C(S)OC>>C=C(O)/C(C)=C\S.C=O  +8.4 ± 0.7